Loss of methanol, calculated barrier and reaction energy (electronic energies, gas phase; products apart; closed-shell steps only; from a machine-learned potential, ±0.03 eV)

barrier, reaction energy in eV
CON1CC=CC2C=C21 → C1=CC2C=C2N=C1.CO: 2.09, -1.23
COCCC(=O)CC(F)F → C=CC(=O)CC(F)F.CO: 2.49, 0.73
COS[C@@H]1C[C@H]1C → CC1CC1=S.CO: 2.82, 0.71
CC[Si@@H](C)C[C@@H](C)OC → C=CC[SiH](C)CC.CO: 3.00, 0.78
COCC(C)(CO)OC → C=C(CO)COC.CO: 3.09, 0.80
COC(=O)CC(=O)CF → CO.O=C=CC(=O)CF: 3.15, 1.45